Isomers by computed energy, kJ/mol (gas phase, electronic energies; best shapes found; ±3 kJ/mol)

C=CC(C)C#CN(C)C  0
C=C/C=C(/C)[C]N(C)C  21
C=C/C(C)=C\[C]N(C)C  24
C[C@@H]1C2=C(N(C)C)C[C@@H]21  118
C=C1[C@@H](C)[C@H]1[C]N(C)C  120
C[C@@H]1C2=C(N(C)C)C[C@H]21  123

C[C@@H]1S[C@@](C)(CCN)CC1=O  0
CC1=C(O)C(CN)C(C)(C)S1  19
CC(=C=O)SC(C)(C)CCN  95